Calculated reaction path (gas phase, electronic energies; ±5 kJ/mol)

S=C1CCCC1Br → BrSC1=CCCC1 ([1,3] shift of a group)

Reactant (Å):
S -2.2 1.9 0.2
C -1.0 0.8 0.3
C 0.4 1.0 0.7
C 1.2 0.2 -0.3
C 0.4 -1.0 -0.6
C -1.1 -0.6 -0.3
Br -1.9 -1.7 1.1
H 0.7 2.1 0.8
H 0.6 0.5 1.7
H 1.3 0.8 -1.3
H 2.2 -0.0 -0.0
H 0.5 -1.4 -1.6
H 0.7 -1.8 0.1
H -1.8 -0.7 -1.1

Transition state (Å), 176 kJ/mol above it:
S -2.3 1.5 0.7
C -0.9 0.8 0.1
C 0.5 1.0 0.6
C 1.3 0.2 -0.3
C 0.4 -1.0 -0.7
C -1.0 -0.4 -0.6
Br -2.4 -1.4 1.7
H 0.7 2.1 0.6
H 0.5 0.7 1.7
H 1.6 0.8 -1.2
H 2.3 -0.1 0.1
H 0.6 -1.4 -1.7
H 0.5 -1.8 -0.1
H -1.8 -0.8 -1.1

Product (Å), at +1 kJ/mol:
S -2.5 1.0 0.6
C -1.0 0.3 0.2
C 0.3 0.6 0.8
C 1.3 0.2 -0.3
C 0.6 -0.9 -1.1
C -0.9 -0.6 -0.9
Br -2.6 0.5 2.8
H 0.4 1.7 1.0
H 0.5 0.1 1.7
H 1.6 1.0 -0.9
H 2.3 -0.2 0.1
H 0.8 -0.9 -2.2
H 0.8 -1.9 -0.7
H -1.7 -1.0 -1.4

Changing bonds at start, saddle and product (Å; atoms numbered as listed): C6–Br7 1.96, 2.83, 4.16; S1–Br7 3.74, 3.00, 2.20